Calculated reactions, lowest barriers found (electronic energies, gas phase; products apart; closed-shell steps only; machine-learned potential)

Start: FCC(Cl)CBr
  FC(CCl)CBr   energy change -0.06 ± 0.02 eV   activation energy 2.75 ± 0.02 eV
  Cl.F/C=C/CBr   energy change 0.79 ± 0.02 eV   activation energy 2.76 ± 0.02 eV
  Br.C=C(Cl)CF   energy change 0.88 ± 0.02 eV   activation energy 2.81 ± 0.02 eV
  Cl.FC/C=C/Br   energy change 0.89 ± 0.02 eV   activation energy 2.82 ± 0.02 eV
  C=C(Cl)CBr.F   energy change 0.53 ± 0.02 eV   activation energy 2.89 ± 0.02 eV
  FC(Cl)CCBr   energy change -0.13 ± 0.02 eV   activation energy 3.37 ± 0.02 eV

Start: O=C(O)C(Cl)CO
  C=O.OC(O)=CCl   energy change 2.07 ± 0.02 eV   activation energy 2.08 ± 0.02 eV
  OC1(O)OCC1Cl   energy change 0.97 ± 0.02 eV   activation energy 2.41 ± 0.02 eV
  O.O=C1OCC1Cl   energy change 1.04 ± 0.02 eV   activation energy 2.68 ± 0.02 eV
  O=C(O)C(O)CCl   energy change -0.11 ± 0.02 eV   activation energy 2.74 ± 0.02 eV
  C=C(Cl)C(=O)O.O   energy change 0.58 ± 0.02 eV   activation energy 2.78 ± 0.02 eV
  Cl.O=C(O)/C=C/O   energy change 0.40 ± 0.02 eV   activation energy 2.89 ± 0.02 eV
  OCC(Cl)=C(O)O   energy change 1.01 ± 0.02 eV   activation energy 3.17 ± 0.02 eV
  C=CCl.O=C(O)O   energy change 0.43 ± 0.02 eV   activation energy 3.29 ± 0.02 eV
  O=C=O.OCCCl   energy change -0.32 ± 0.02 eV   activation energy 3.36 ± 0.02 eV
  C=O.O=C(O)CCl   energy change 0.98 ± 0.02 eV   activation energy 4.23 ± 0.02 eV

Start: N#CC(Cl)CB(O)O
  C=CC#N.OB(O)Cl   energy change -0.15 ± 0.02 eV   activation energy 1.98 ± 0.02 eV
  Cl.N#C/C=C\B(O)O   energy change 0.47 ± 0.02 eV   activation energy 2.71 ± 0.02 eV
  N=C1OB(O)CC1Cl   energy change 0.00 ± 0.02 eV   activation energy 2.76 ± 0.02 eV
  OB(O)CC1N=C1Cl   energy change 1.79 ± 0.02 eV   activation energy 3.09 ± 0.02 eV
  CC(Cl)C#N.O=BO   energy change 1.12 ± 0.02 eV   activation energy 3.19 ± 0.02 eV
  N#CC(CCl)B(O)O   energy change -0.11 ± 0.02 eV   activation energy 3.37 ± 0.02 eV

Start: CC(Cl)c1ccc(F)cc1
  C=Cc1ccc(F)cc1.Cl   energy change 0.77 ± 0.03 eV   activation energy 2.21 ± 0.03 eV
  CC(Cl)=C1C=CC(F)C=C1   energy change 1.16 ± 0.03 eV   activation energy 4.26 ± 0.03 eV

Start: FC(F)(F)OC(Cl)CS
  FC(F)(F)OC(S)CCl   energy change 0.06 ± 0.03 eV   activation energy 2.37 ± 0.03 eV
  Cl.FC(F)(F)O/C=C/S   energy change 0.83 ± 0.03 eV   activation energy 2.42 ± 0.03 eV
  ClC1CS1.OC(F)(F)F   energy change 0.60 ± 0.03 eV   activation energy 2.70 ± 0.03 eV
  OC(F)(F)F.S/C=C/Cl   energy change 0.66 ± 0.03 eV   activation energy 2.88 ± 0.03 eV
  C=C(Cl)OC(F)(F)F.S   energy change 1.06 ± 0.03 eV   activation energy 3.64 ± 0.03 eV
  FC(F)(F)Cl.O=CCS   energy change 0.90 ± 0.03 eV   activation energy 4.12 ± 0.03 eV
  C=S.Cl.[CH]OC(F)(F)F   energy change 4.59 ± 0.03 eV   activation energy 4.32 ± 0.03 eV

Start: CC(=O)CC(Cl)Cc1ccccc1
  C[C@]12C[C@H](Cl)CC3=C[C@H]1C=C[C@@H]3O2   energy change 2.42 ± 0.04 eV   activation energy 2.95 ± 0.04 eV

Start: FC(F)(F)OCCCl
  C=COC(F)(F)F.Cl   energy change 0.78 ± 0.02 eV   activation energy 2.94 ± 0.02 eV
  C=CCl.OC(F)(F)F   energy change 0.65 ± 0.02 eV   activation energy 2.98 ± 0.02 eV
  FCCCl.O=C(F)F   energy change 0.50 ± 0.02 eV   activation energy 3.30 ± 0.02 eV
  CC(Cl)OC(F)(F)F   energy change -0.10 ± 0.02 eV   activation energy 3.42 ± 0.02 eV

Start: C#CC(Cl)C[Si](C)(C)C
  C#CC=C.C[Si](C)(C)Cl   energy change -0.56 ± 0.03 eV   activation energy 2.10 ± 0.03 eV
  C[Si](C)(C)CC=C=CCl   energy change -0.10 ± 0.03 eV   activation energy 2.24 ± 0.03 eV
  C#C/C=C\[Si](C)(C)C.Cl   energy change 0.59 ± 0.03 eV   activation energy 2.29 ± 0.03 eV
  C/C=C1\C(Cl)C[Si]1(C)C   energy change -0.58 ± 0.03 eV   activation energy 3.58 ± 0.03 eV